Calculated reaction path (gas phase, electronic energies; machine-learned potential, ±0.6 kcal/mol)

C=C(N)CCCl → C=CC(=C)N.Cl (loss of hydrogen chloride)

Start (Å)
C -0.646 1.059 1.600
C -0.442 0.099 0.688
N -0.409 -1.256 1.000
C -0.167 0.433 -0.750
C 1.097 -0.198 -1.320
Cl 0.819 -1.869 -1.911
H -0.588 2.099 1.321
H -0.865 0.820 2.631
H -0.630 -1.887 0.250
H -0.844 -1.507 1.871
H -1.014 0.142 -1.375
H -0.067 1.516 -0.828
H 1.886 -0.260 -0.578
H 1.449 0.356 -2.185

Saddle point (Å), 56.3 kcal/mol above the start
C -1.113 0.512 1.709
C -0.642 0.180 0.501
N -1.419 -0.176 -0.600
C 0.809 0.234 0.214
C 1.280 0.471 -1.080
Cl 1.360 -1.935 -1.821
H -2.169 0.466 1.934
H -0.442 0.855 2.481
H -2.384 -0.351 -0.371
H -1.028 -0.937 -1.144
H 1.105 -0.876 -0.266
H 1.486 0.383 1.044
H 2.336 0.598 -1.263
H 0.604 0.585 -1.912

Product (Å), 11.4 kcal/mol from the start
C -1.069 0.355 1.744
C -0.614 0.308 0.480
N -1.434 0.069 -0.628
C 0.793 0.601 0.203
C 1.323 0.756 -1.017
Cl 0.898 -2.785 -1.347
H -2.102 0.152 1.984
H -0.406 0.633 2.546
H -2.350 -0.258 -0.367
H -1.023 -0.563 -1.300
H 1.250 -1.634 -0.898
H 1.425 0.696 1.077
H 2.373 0.976 -1.140
H 0.717 0.703 -1.910

Changing bonds at start, saddle and product (Å; atoms numbered as listed): C4-H11 1.09, 1.25, 2.53; C5-Cl6 1.79, 2.52, 3.58; Cl6-H11 2.77, 1.90, 1.28


CC/C(C)=C/C#CS → CC/C(C)=C/C=C=S

Start (Å)
C -0.325 0.636 -2.592
C -0.121 -0.586 -1.698
C 0.091 -0.236 -0.253
C 1.307 0.568 0.083
C -0.788 -0.647 0.680
C -0.668 -0.366 2.070
C -0.581 -0.156 3.262
S -0.524 0.272 4.893
H -1.181 1.221 -2.257
H 0.549 1.285 -2.588
H -0.505 0.328 -3.620
H -0.983 -1.249 -1.784
H 0.750 -1.143 -2.054
H 1.397 0.723 1.155
H 1.274 1.543 -0.405
H 2.204 0.058 -0.277
H -1.646 -1.234 0.373
H 0.179 -0.789 5.313

Saddle point (Å), 41.1 kcal/mol above the start
C -0.200 0.424 -2.579
C -0.022 -0.708 -1.566
C 0.107 -0.222 -0.153
C 1.279 0.645 0.171
C -0.816 -0.576 0.774
C -0.774 -0.169 2.118
C -0.703 0.080 3.336
S -0.695 0.603 4.964
H -1.080 1.020 -2.341
H 0.664 1.086 -2.594
H -0.326 0.018 -3.581
H -0.864 -1.397 -1.634
H 0.878 -1.273 -1.822
H 1.314 0.894 1.229
H 1.239 1.575 -0.399
H 2.207 0.141 -0.107
H -1.645 -1.205 0.473
H -0.134 -0.712 4.011

Product (Å), -10.4 kcal/mol from the start
C -0.458 0.647 -2.253
C 0.089 -0.570 -1.508
C 0.219 -0.335 -0.031
C 1.155 0.759 0.389
C -0.468 -1.092 0.840
C -0.489 -0.954 2.300
C -0.438 0.193 2.948
S -0.412 1.552 3.706
H -1.450 0.908 -1.887
H 0.189 1.514 -2.119
H -0.529 0.447 -3.321
H -0.557 -1.430 -1.687
H 1.076 -0.818 -1.912
H 1.555 0.580 1.385
H 0.661 1.733 0.405
H 1.987 0.832 -0.314
H -1.081 -1.897 0.451
H -0.622 -1.841 2.908

Changing bonds at start, saddle and product (Å; atoms numbered as listed): S8-H18 1.34, 1.72, 3.49; C6-H18 3.38, 2.07, 1.08


C=NO[C@@H]1CC[C@@H](CC)C1=C → CCC1CCC=C1CCN=O ([3,3] sigmatropic shift)

Start (Å)
C 3.606 -1.384 -1.898
N 2.522 -0.737 -2.062
O 2.272 0.089 -0.972
C 0.963 0.668 -1.101
C 0.879 1.798 -0.069
C -0.444 1.580 0.670
C -0.612 0.055 0.674
C -1.996 -0.447 1.044
C -2.408 -0.040 2.453
C -0.135 -0.300 -0.712
C -0.626 -1.233 -1.524
H 4.208 -1.288 -1.000
H 3.902 -2.037 -2.704
H 0.852 1.005 -2.131
H 0.965 2.781 -0.525
H 1.714 1.676 0.620
H -1.273 2.025 0.113
H -0.438 2.016 1.669
H 0.113 -0.354 1.391
H -2.016 -1.537 0.963
H -2.716 -0.066 0.316
H -1.664 -0.367 3.181
H -2.506 1.041 2.540
H -3.362 -0.485 2.730
H -0.225 -1.362 -2.520
H -1.423 -1.895 -1.213

Saddle point (Å), 34.6 kcal/mol above the start
C 1.960 -1.726 -1.273
N 2.523 -0.676 -1.877
O 2.400 0.396 -1.129
C 0.704 1.092 -1.408
C 0.660 2.197 -0.389
C -0.299 1.669 0.692
C -0.311 0.141 0.523
C -1.594 -0.529 0.993
C -1.853 -0.324 2.480
C -0.011 -0.027 -0.948
C 0.035 -1.236 -1.629
H 1.869 -1.740 -0.189
H 2.076 -2.674 -1.784
H 0.859 1.290 -2.458
H 0.332 3.141 -0.821
H 1.667 2.347 0.002
H -1.307 2.046 0.506
H -0.011 1.980 1.695
H 0.531 -0.286 1.088
H -1.544 -1.598 0.778
H -2.430 -0.133 0.410
H -1.020 -0.704 3.072
H -1.975 0.732 2.716
H -2.755 -0.843 2.798
H 0.101 -1.226 -2.708
H -0.455 -2.107 -1.210

Product (Å), 3.3 kcal/mol from the start
C 1.392 -1.964 -1.133
N 2.658 -1.292 -1.501
O 3.260 -0.849 -0.552
C 0.308 1.391 -1.568
C 0.212 2.507 -0.564
C -0.453 1.816 0.637
C -0.137 0.317 0.483
C -1.236 -0.594 1.017
C -1.473 -0.406 2.509
C 0.119 0.194 -1.006
C 0.236 -1.130 -1.691
H 1.340 -2.071 -0.049
H 1.418 -2.940 -1.617
H 0.561 1.541 -2.609
H -0.361 3.362 -0.921
H 1.211 2.874 -0.315
H -1.536 1.943 0.564
H -0.136 2.222 1.596
H 0.793 0.075 1.015
H -0.980 -1.639 0.821
H -2.158 -0.389 0.464
H -0.550 -0.568 3.068
H -1.818 0.604 2.727
H -2.220 -1.103 2.885
H 0.382 -0.986 -2.762
H -0.680 -1.711 -1.561

Bond lengths, start to saddle to product (Å; atoms in order): O3-C4 1.44, 1.85, 3.84; C1-C11 4.25, 2.02, 1.53